Computed reactions, easiest found (electronic energies, gas phase; products apart; closed-shell steps only; from a machine-learned potential)

# O[C@]1(CS/C=C\P)C[C@H]1P

| product | barrier (kcal/mol) | reaction energy (kcal/mol) | kind |
|---|---|---|---|
| PC[C@@H]1O[C@]2(CS1)C[C@H]2P | 56.4 ± 0.7 | -9.7 ± 0.7 |  |
| O=C(CCP)CS/C=C\P | 57.6 ± 2.2 | -18.5 ± 0.7 |  |
| C[C@@]1(O)C[C@H]1P.P=CC=S | 68.2 ± 0.7 | 17.9 ± 0.7 |  |
| CC(P)C(=O)CS/C=C\P | 75.8 ± 0.7 | -19.2 ± 0.7 |  |
| O.P/C=C\S/C=C1\CC1P | 75.8 ± 0.7 | 23.7 ± 0.7 | loss of water |
| O.P/C=C\SCC1=C(P)C1 | 79.2 ± 0.7 | 34.3 ± 0.7 | loss of water |